Calculated reactions (gas phase, electronic energies; closed-shell steps only)

C=C(CC)CC(F)CC

| product | barrier (kcal/mol) |
|---|---|
| C=C(/C=C/CC)CC.F | 58.1 ± 0.6 |
| C=C(CC)C/C=C/C.F | 61.0 ± 0.6 |
| CC[C@@]1(C)C[C@@H](F)[C@H]1C | 70.7 ± 2.1 |
| CC[C@@]1(C)CC[C@@H](F)C1 | 93.9 ± 0.7 |
| CC[C@@H]1CCC[C@H](F)C1 | 107.5 ± 0.6 |

CN1CN(CS)C1=O

| product | barrier (kcal/mol) |
|---|---|
| CN1C[NH+](C[S-])C1=O | 40.9 ± 0.6 |
| C=[N+](C)/C([O-])=N/CS | 44.3 ± 0.6 |
| C=NCS.CN=C=O | 46.6 ± 0.6 |
| C=NCN(C=O)CS | 87.8 ± 0.6 |

CCC/C(=C\C(=N)N)CC

| product | barrier (kcal/mol) |
|---|---|
| CC/C=C(\C=C(N)N)CC | 45.5 ± 0.7 |
| CCC/C(=C\C#N)CC.N | 64.2 ± 0.7 |
| CCCC1(CC)CC(=N)N1 | 78.9 ± 0.7 |

NC/C=C/C(=O)C=O

| product | barrier (kcal/mol) |
|---|---|
| [NH2+]=CC/C=C(/[O-])C=O | 46.5 ± 0.6 |
| NCC1C=C(C=O)O1 | 49.4 ± 0.6 |
| N[C@@H]1C[C@H]1C(=O)C=O | 49.8 ± 0.6 |
| NC/C=C/[C]O.[C-]#[O+] | 60.9 ± 0.6 |